Calculated reactions, lowest barriers found (electronic energies, gas phase; reactants and products apart; closed-shell steps only)

From C1=C[C@@H]2C[C@@H]2CN=1
* C=CC/C=C\C#N, barrier 0.54 ± 0.02 eV   ΔE -2.00 ± 0.02 eV
* C=CC/C=C/C#N, barrier 0.87 ± 0.02 eV   ΔE -1.99 ± 0.02 eV
* C#CN=C.C1=CC1, barrier 3.04 ± 0.02 eV   ΔE 2.45 ± 0.02 eV  (retro-[4+2] cycloaddition)

* * *

From CC[C@@]1(S)O[C@H]1F
* CCC(=S)C(O)F, barrier 1.46 ± 0.02 eV   ΔE -0.73 ± 0.02 eV
* CCC(=S)OCF, barrier 2.89 ± 0.02 eV   ΔE -0.69 ± 0.02 eV

* * *

From CC[C@@H]1C[C@@H](O)C1=O
* C=CO.CCC=C=O, barrier 2.15 ± 0.01 eV   ΔE 1.00 ± 0.01 eV  (retro-[2+2] cycloaddition)
* CC[C@@H]1C[C@]1(O)C=O, barrier 2.35 ± 0.01 eV   ΔE 0.17 ± 0.01 eV
* C=C.OC1=CCC1O, barrier 2.88 ± 0.02 eV   ΔE 1.74 ± 0.01 eV  (loss of ethylene)
* CCC(C)C(=O)C=O, barrier 3.51 ± 0.02 eV   ΔE -0.42 ± 0.01 eV
* CC[C@@H]1C[C@@]1(O)[C]O, barrier 3.84 ± 0.01 eV   ΔE 2.25 ± 0.01 eV

* * *

From CSCC(Cl)OC(O)=S
* CSCC(Cl)OC(=O)S, barrier 1.31 ± 0.03 eV   ΔE -0.25 ± 0.03 eV  ([1,3] hydrogen shift)
* CSCC(O)Cl.O=C=S, barrier 1.80 ± 0.03 eV   ΔE -0.54 ± 0.03 eV
* CS/C=C/Cl.O=C(O)S, barrier 1.82 ± 0.03 eV   ΔE 0.43 ± 0.03 eV
* CS/C=C\Cl.O=C(O)S, barrier 1.90 ± 0.03 eV   ΔE 0.35 ± 0.03 eV
* CSC(CCl)OC(O)=S, barrier 2.17 ± 0.03 eV   ΔE -0.01 ± 0.03 eV
* CSCC(Cl)SC(=O)O, barrier 2.33 ± 0.03 eV   ΔE -0.54 ± 0.03 eV  ([1,3] shift of a group)
* CSCC=O.OC(=S)Cl, barrier 2.69 ± 0.03 eV   ΔE 0.84 ± 0.03 eV

* * *

From C=CC(O)C1(N)CCC1
* C/C=C/O.NC1=CCC1, barrier 2.72 ± 0.03 eV   ΔE 1.02 ± 0.03 eV
* C[C@@H]1O[C@H]1C1(N)CCC1, barrier 3.07 ± 0.03 eV   ΔE 0.44 ± 0.03 eV
* C=C=CC1(N)CCC1.O, barrier 3.52 ± 0.03 eV   ΔE 1.16 ± 0.03 eV  (loss of water)
* C[C@@H]1[C@H]2C[C@](N)(C2)[C@H]1O, barrier 4.15 ± 0.03 eV   ΔE -0.49 ± 0.03 eV
* C=CC=O.NC1CCC1, barrier 4.26 ± 0.03 eV   ΔE 0.75 ± 0.03 eV
* N[C@]12C[C@H](CC[C@@H]1O)C2, barrier 4.55 ± 0.03 eV   ΔE -0.78 ± 0.03 eV
* C=CCO.N=C1CCC1, barrier 4.57 ± 0.03 eV   ΔE 1.06 ± 0.03 eV

* * *

From C=C/C=N\CC.NOC(O)C=O
* C=C[C@@H](NCC)O[C@@H](C=O)ON, barrier 1.16 ± 0.04 eV   ΔE -0.37 ± 0.04 eV  (addition)
* CC/N=C\[C@@H](C)O[C@@H](C=O)ON, barrier 2.35 ± 0.04 eV   ΔE -0.53 ± 0.04 eV  (addition)

* * *

From CC(C)(C)[N+]#CCCC#N
* CC(C)(C)C#[N+]CCC#N, barrier 2.92 ± 0.03 eV   ΔE 0.11 ± 0.03 eV
* CC(C)=[N+]=C(C)CCC#N, barrier 3.57 ± 0.03 eV   ΔE -0.43 ± 0.03 eV  ([1,3] shift of a group)
* C[N+]1=C(CCC#N)C1(C)C, barrier 4.11 ± 0.03 eV   ΔE 1.06 ± 0.03 eV

* * *

From CN[C@@H](N)[C@@H](CO)SC
* CN.CSC(C=N)CO, barrier 2.52 ± 0.03 eV   ΔE 0.79 ± 0.03 eV  (loss of methylamine)
* CN.CS/C(=C\N)CO, barrier 2.59 ± 0.03 eV   ΔE 0.62 ± 0.03 eV  (loss of methylamine)
* C=C(SC)C(N)NC.O, barrier 3.07 ± 0.03 eV   ΔE 0.44 ± 0.03 eV  (loss of water)
* CN[C@@H](N)[C@@H](O)CSC, barrier 3.34 ± 0.03 eV   ΔE -0.14 ± 0.03 eV
* C=O.CNC(N)CSC, barrier 4.57 ± 0.03 eV   ΔE 0.89 ± 0.03 eV  (loss of formaldehyde)

* * *

From OCC1CCS1
* O/C=C/CCS, barrier 2.54 ± 0.09 eV   ΔE 0.06 ± 0.02 eV
* C=CCO.C=S, barrier 2.62 ± 0.09 eV   ΔE 1.43 ± 0.02 eV  (retro-[2+2] cycloaddition)
* OC1CCCS1, barrier 3.13 ± 0.02 eV   ΔE -0.77 ± 0.02 eV
* C=CCCSO, barrier 3.41 ± 0.09 eV   ΔE 0.50 ± 0.02 eV
* C1CSC1.C=O, barrier 4.11 ± 0.02 eV   ΔE 1.01 ± 0.02 eV  (loss of formaldehyde)

* * *

From C#CC[C@@H](C)[C@](C)([SiH3])OC
* C=C1C[C@@H](C)[C@@](C)(OC)[SiH2]1, barrier 2.36 ± 0.03 eV   ΔE -1.57 ± 0.03 eV
* C=C=C.C=CC(C)([SiH3])OC, barrier 2.52 ± 0.03 eV   ΔE 1.04 ± 0.03 eV
* C/C=C1/C[C@@H](C)[C@](C)([SiH3])O1, barrier 3.36 ± 0.03 eV   ΔE -1.88 ± 0.03 eV
* C=C1C[C@@H](C)[C@]([SiH3])(OC)C1, barrier 3.40 ± 0.09 eV   ΔE -1.32 ± 0.03 eV

* * *

From CCO/C(C)=C(F)/C=N\O
* CCOC(C)/C(F)=C\N=O, barrier 1.55 ± 0.03 eV   ΔE 0.43 ± 0.03 eV  ([1,5] hydrogen shift)
* CCOC(C)=C=CN=O.F, barrier 2.23 ± 0.03 eV   ΔE 1.64 ± 0.03 eV  (loss of hydrogen fluoride)
* C=C(OCC)/C(F)=C\NO, barrier 2.25 ± 0.03 eV   ΔE 0.29 ± 0.03 eV  ([1,5] hydrogen shift)
* CCO/C(C)=C(F)/C=[NH+]\[O-], barrier 2.40 ± 0.03 eV   ΔE 0.37 ± 0.03 eV  ([1,2] hydrogen shift)
* C/C(O)=C(F)\C=N/O.C=C, barrier 2.78 ± 0.03 eV   ΔE 0.55 ± 0.03 eV  (loss of ethylene)

* * *

From CCC(CCl)SCS
* C=S.CCC(S)CCl, barrier 1.84 ± 0.02 eV   ΔE 1.09 ± 0.02 eV
* CCC(Cl)CSCS, barrier 2.06 ± 0.02 eV   ΔE 0.00 ± 0.02 eV
* C=C(CC)SCS.Cl, barrier 2.59 ± 0.02 eV   ΔE 0.74 ± 0.02 eV  (loss of hydrogen chloride)
* C/C=C/CCl.SCS, barrier 2.98 ± 0.03 eV   ΔE 1.02 ± 0.02 eV
* C/C=C\CCl.SCS, barrier 3.26 ± 0.02 eV   ΔE 1.08 ± 0.02 eV